[1,2] hydrogen shift, calculated barrier and reaction energy (electronic energies, gas phase; closed-shell steps only; from a machine-learned potential)

barrier, reaction energy in kcal/mol
C=CC(F)C#CN(C)CC>>C=C/C(F)=C\[C]N(C)CC  58.9 ± 0.7  3.4 ± 0.7
CN1C(=S)CC=C1O>>C[N+]1=C(O)C=CC1[S-]  43.0 ± 0.6  24.0 ± 0.6
C/C=C1\CN=CC1=N>>C/C=C1\C=[NH+][CH-]C1=N  64.0 ± 0.6  20.6 ± 2.1
CC1(C)C/C1=N\S>>CC1(C)C/C1=[NH+]\[S-]  50.1 ± 0.5  8.4 ± 0.5
CC1CC/C1=N\O>>CC1CC/C1=[NH+]\[O-]  57.0 ± 0.5  13.3 ± 0.5
CC1=CCC=C(N)C1=O>>CC1=C([O-])C(=[NH2+])CC=C1  41.5 ± 0.7  20.8 ± 0.6
CN[C@](C)(Cl)[C@@H](C)CCl>>[CH2-][NH2+][C@](C)(Cl)[C@@H](C)CCl  90.3 ± 0.6  68.6 ± 0.7
COC1=COC1Br>>CO[C@H]1[C]O[C@H]1Br  60.7 ± 0.5  39.1 ± 0.5
COC1=COC1Br>>COC1C=[O+][C-]1Br  67.7 ± 0.6  44.7 ± 2.1
C/C([O-])=C1/C(=O)OC(=O)C1N>>C/C([O-])=C1/C(=O)OC([O-])=C1[NH3+]  73.4 ± 0.8  46.5 ± 0.8
N=CC1SC(=S)CC1=S>>N=CC1=[S+]C(=S)CC1[S-]  46.7 ± 0.7  41.1 ± 2.1
C=C1N=C[C@H](N)[C@@H]1C>>C=C1N[C][C@H](N)[C@@H]1C  80.6 ± 0.6  33.3 ± 0.6